Loss of ketene: 7 computed examples (gas phase, electronic energies; products apart; closed-shell steps only; from a machine-learned potential)

(reaction energy, barrier; kJ/mol)
C=C(O)N(C)C(C)=O | C=C=O.CNC(C)=O | 60 ± 2 | 192 ± 2
C=C(O)N(C)C(C)=O | C/N=C(/C)O.C=C=O | 121 ± 2 | 224 ± 2
CC(O)(C=C=O)CO | C=C=O.CC(=O)CO | 43 ± 1 | 237 ± 1
C=C(O)O[Si](C)(Cl)C(=C)C | C=C(C)[Si](C)(O)Cl.C=C=O | 42 ± 3 | 200 ± 3
CC(=O)C(Cl)C(C)C | C=C=O.CC(C)CCl | 113 ± 2 | 379 ± 2
C=C(O)OC(C)(O)OCC | C=C=O.CCOC(C)(O)O | 41 ± 2 | 187 ± 2
C=C(O)[C@@H](C)[C@H](N)CN | C=C=O.CCC(N)CN | 90 ± 3 | 393 ± 3